C=CCc1ccccn1 with 8 partners: lowest computed barriers found (gas phase, electronic energies; relative to separate molecules; from a machine-learned potential, ±4 kJ/mol)

barrier and reaction energy in kJ/mol
formonitrile oxide → C1=NOC(Cc2ccccn2)C1   44   -206
phosphaethene → CPC/C=C\c1ccccn1   69   -140
nitrone → C=CCC1=CC=CC2ON(C)CN12   83   11
vinyl alcohol → CC(CC=O)Cc1ccccn1   113   -143
1,3-butadiene → C1=CCC(Cc2ccccn2)CC1   114   -186
formic acid → CC(Cc1ccccn1)OC=O   132   -83
hydrogen cyanide → N=CC/C=C/c1ccccn1   142   -49
furan → C=CC[C@@]12C=C[C@@H](C=N1)[C@@H]1OC=C[C@@H]12   155   36